Computed reactions, easiest found (gas phase, no zero-point energy; relative to separate molecules; products apart, ions in contact; closed-shell steps only; from a machine-learned potential)

COC(SC)C(C)=O
* C=S.CO/C=C(\C)O, barrier 192 ± 2 kJ/mol, reaction energy +167 ± 2 kJ/mol
* C=S.CO/C=C(/C)O, barrier 210 ± 2 kJ/mol, reaction energy +148 ± 2 kJ/mol
* C=O.CS/C=C(\C)O, barrier 249 ± 2 kJ/mol, reaction energy +82 ± 2 kJ/mol  (loss of formaldehyde)
* C=O.CS/C=C(/C)O, barrier 262 ± 2 kJ/mol, reaction energy +63 ± 2 kJ/mol  (loss of formaldehyde)
* CO/C(SC)=C(\C)O, barrier 278 ± 2 kJ/mol, reaction energy +26 ± 2 kJ/mol  ([1,3] hydrogen shift)
* C=C(O)C(OC)SC, barrier 296 ± 2 kJ/mol, reaction energy +48 ± 2 kJ/mol  ([1,3] hydrogen shift)
* CC(=O)C=O.CSC, barrier 314 ± 2 kJ/mol, reaction energy +32 ± 2 kJ/mol
* CC(=O)C=S.COC, barrier 324 ± 2 kJ/mol, reaction energy +112 ± 2 kJ/mol

COP(=O)(OC)OCC(C)O
* COP1(O)(OC)O[C@H]1[C@@H](C)O, barrier 285 ± 3 kJ/mol, reaction energy +204 ± 3 kJ/mol
* C=CCOP(=O)(OC)OC.O, barrier 309 ± 3 kJ/mol, reaction energy +79 ± 3 kJ/mol  (loss of water)
* CC(O)C=O.CO[PH](=O)OC, barrier 445 ± 3 kJ/mol, reaction energy +176 ± 3 kJ/mol
* CC=O.COP(=O)(OC)OC, barrier 456 ± 3 kJ/mol, reaction energy +78 ± 3 kJ/mol  (loss of acetaldehyde)

O=C1CC(=O)N(c2cccs2)C(=O)N1
* O=C1CC(O)=NC(=O)N1c1cccs1, barrier 198 ± 4 kJ/mol, reaction energy +57 ± 4 kJ/mol  ([1,3] hydrogen shift)
* O=C1CC(=O)N(c2cccs2)C(O)=N1, barrier 201 ± 4 kJ/mol, reaction energy +75 ± 4 kJ/mol  ([1,3] hydrogen shift)
* O=C1CC(=O)O/C(=N\c2cccs2)N1, barrier 309 ± 4 kJ/mol, reaction energy +81 ± 4 kJ/mol  ([1,3] shift of a group)
* O=C=NC(=O)CC(=O)Nc1cccs1, barrier 357 ± 4 kJ/mol, reaction energy +67 ± 4 kJ/mol
* O=C=NC(=O)C/C(O)=N/c1cccs1, barrier 358 ± 4 kJ/mol, reaction energy +119 ± 4 kJ/mol
* N=C(O)N(C(=O)C=C=O)c1cccs1, barrier 368 ± 4 kJ/mol, reaction energy +174 ± 4 kJ/mol

CC1CC=C(F)C=NC1
* CC1C=NC=C(F)CC1, barrier 147 ± 3 kJ/mol, reaction energy -1 ± 3 kJ/mol  ([1,5] hydrogen shift)
* CC1C=CC(F)=CNC1, barrier 180 ± 3 kJ/mol, reaction energy +3 ± 3 kJ/mol  ([1,5] hydrogen shift)
* C=NC/C(F)=C\C=C\C, barrier 294 ± 3 kJ/mol, reaction energy +77 ± 3 kJ/mol
* CC1CC#CC=NC1.F, barrier 339 ± 3 kJ/mol, reaction energy +200 ± 3 kJ/mol  (loss of hydrogen fluoride)

CC1ONC=NS1
* CC=O.N=CN=S, barrier 112 ± 9 kJ/mol, reaction energy +33 ± 9 kJ/mol  (retro-[4+2] cycloaddition)
* C=CS/N=C\NO, barrier 243 ± 3 kJ/mol, reaction energy +61 ± 2 kJ/mol

CC1C=NC(Cl)=NC1=O
* C/C=C\N=C(\Cl)N=C=O, barrier 104 ± 3 kJ/mol, reaction energy +12 ± 3 kJ/mol  (ring opening)
* Cc1cnc(Cl)[nH]c1=O, barrier 195 ± 3 kJ/mol, reaction energy -116 ± 3 kJ/mol  ([1,5] hydrogen shift)
* Cc1cnc(Cl)nc1O, barrier 221 ± 3 kJ/mol, reaction energy -112 ± 3 kJ/mol  (hydrogen shift)
* Cc1c[nH]c(Cl)nc1=O, barrier 225 ± 3 kJ/mol, reaction energy -83 ± 3 kJ/mol
* Cn1c(Cl)nccc1=O, barrier 266 ± 3 kJ/mol, reaction energy -81 ± 3 kJ/mol  ([1,5] shift of a group)
* C/C=C1\N=C(Cl)N=CO1, barrier 291 ± 3 kJ/mol, reaction energy +40 ± 3 kJ/mol  ([1,3] shift of a group)

C[C@]1([C@@H]2C(=O)[C@H]2N)C=C1Cl
* CC1(/C=C(/[O-])C=[NH2+])C=C1Cl, barrier 31 ± 3 kJ/mol, reaction energy -17 ± 3 kJ/mol  (ring opening)
* CC1(/C=C/N)C=C1Cl.[C-]#[O+], barrier 151 ± 3 kJ/mol, reaction energy -96 ± 3 kJ/mol  (retro-[2+1] cycloaddition)
* CC1=C(Cl)[C@@H]1OC1=C[C@@H]1N, barrier 222 ± 3 kJ/mol, reaction energy +89 ± 3 kJ/mol  ([3,3] sigmatropic shift)
* CC1=C[C@@]1(Cl)OC1=C[C@@H]1N, barrier 228 ± 3 kJ/mol, reaction energy +72 ± 3 kJ/mol  ([3,3] sigmatropic shift)

COC1C=CCP1
* C1=CPCC1.C=O, barrier 208 ± 2 kJ/mol, reaction energy +39 ± 2 kJ/mol  (loss of formaldehyde)
* C1=CCP=C1.CO, barrier 212 ± 2 kJ/mol, reaction energy +25 ± 2 kJ/mol  (loss of methanol)
* COC1C=CPC1, barrier 253 ± 2 kJ/mol, reaction energy -2 ± 2 kJ/mol  ([1,3] shift of a group)
* CO.c1cc[pH]c1, barrier 274 ± 2 kJ/mol, reaction energy +35 ± 2 kJ/mol  (loss of methanol)
* C=C/C=C\POC, barrier 274 ± 2 kJ/mol, reaction energy +18 ± 2 kJ/mol
* C=C/C=C(\P)OC, barrier 295 ± 2 kJ/mol, reaction energy +69 ± 2 kJ/mol

C1COON1.C=C(C=O)SC
* C/[S+]=C(/C)C=O.O=NCC[O-], barrier 168 ± 9 kJ/mol, reaction energy +70 ± 9 kJ/mol
* C=C(SC)C(O)N1CCOO1, barrier 175 ± 3 kJ/mol, reaction energy -34 ± 3 kJ/mol  (addition)
* CS/C(=C/O)CC1CNOO1, barrier 229 ± 4 kJ/mol, reaction energy -67 ± 3 kJ/mol  (addition)

[N-]=[N+]=NC(=O)CC(O)CC=O
* O=CCC(O)Cc1nnno1, barrier 83 ± 3 kJ/mol, reaction energy +59 ± 3 kJ/mol  (ring closure (ring of 5))
* N#N.O=C=NCC(O)CC=O, barrier 119 ± 3 kJ/mol, reaction energy -222 ± 3 kJ/mol  (loss of nitrogen)
* O=C=CC(O)CC=O.[N-]=[N+]=N, barrier 245 ± 3 kJ/mol, reaction energy +160 ± 3 kJ/mol
* CC(=O)N=[N+]=[N-].O=CCC=O, barrier 393 ± 3 kJ/mol, reaction energy +77 ± 3 kJ/mol

N#CCN1C=CCC1
* C=C=NC1C=NCC1, barrier 207 ± 3 kJ/mol, reaction energy +79 ± 2 kJ/mol  ([3,3] sigmatropic shift)
* N=C1CN2CC=CC12, barrier 341 ± 2 kJ/mol, reaction energy +88 ± 2 kJ/mol

CCC#CSC(=S)CC
* CC=C=S.CCC=C=S, barrier 235 ± 3 kJ/mol, reaction energy +89 ± 3 kJ/mol
* C/C=C1/S[S+]1/[C-]=C/CC, barrier 239 ± 9 kJ/mol, reaction energy +137 ± 3 kJ/mol
* C/C=C(\S)SC#CCC, barrier 263 ± 3 kJ/mol, reaction energy +35 ± 3 kJ/mol  ([1,3] hydrogen shift)